[1,3] hydrogen shift, calculated barrier and reaction energy (electronic energies, gas phase; closed-shell steps only)

(barrier, reaction energy; kcal/mol)
CC(C)(C)CS(=O)[O-] → CC(C)(C)/C=S(\[O-])O: 45.2 ± 0.6, 36.7 ± 0.6
CC(C)(C)C(=S)CC=O → CC(C)(C)/C(S)=C/C=O: 48.6 ± 0.6, -3.2 ± 0.6
C=NC(=C)NCN → C=NC(=C)[N-]C[NH3+]: 52.7 ± 0.5, 47.1 ± 0.5
C[Si](C)(C)CC(=S)c1ccco1 → C[Si](C)(C)/C=C(\S)c1ccco1: 54.7 ± 0.8, 8.0 ± 0.8
CC(=S)c1ccc(F)cc1 → C=C(S)c1ccc(F)cc1: 57.0 ± 0.7, 5.4 ± 0.7
CS(=O)C(=S)CC#N → CS(=O)/C(S)=C\C#N: 57.3 ± 0.6, -3.8 ± 0.6
CC1C=NPO1 → CC1CN=PO1: 58.9 ± 0.5, -8.9 ± 0.4
COC(=O)CC(=S)CCO → COC(=O)C/C(S)=C/CO: 59.2 ± 0.7, 4.5 ± 0.7
COC(=O)C(=S)CCCl → COC(=O)/C(S)=C\CCl: 59.9 ± 0.6, 0.8 ± 0.6
OC(=S)CCF → O/C(S)=C\CF: 60.0 ± 0.4, 14.6 ± 0.4
C#CCC(C)=S → C#CCC(=C)S: 60.2 ± 0.4, 3.5 ± 0.4
O=C1CNCSC1=O → O=C1SCNC=C1O: 65.0 ± 0.6, -5.5 ± 0.6
CC(=O)C(C)=S → C=C(O)C(C)=S: 69.5 ± 0.5, 4.0 ± 0.4
C=CCCC(=S)C(C)=O → C=CCCC(=S)C(=C)O: 70.7 ± 0.7, 4.5 ± 0.6
CC(=O)NC(=S)Cc1ccco1 → C=C(O)NC(=S)Cc1ccco1: 72.0 ± 0.9, 14.9 ± 0.8